Computed activation energies (gas phase, electronic energies; closed-shell steps only; ±3 kJ/mol)

reaction, barrier (kJ/mol)
CC1=N[C@@H](C(C)C)O[SiH2][C@H]1C -> C=CC.C[C@@H]1N=CO[SiH2][C@H]1C | 247
CC1=N[C@@H](C(C)C)O[SiH2][C@H]1C -> CC(/N=C/C(C)C)=C(\C)[SiH2]O | 263
CC1=N[C@@H](C(C)C)O[SiH2][C@H]1C -> CC(=N)C(C)[SiH2]OC=C(C)C | 315
C[C@@]1(S)N[C@H](N)N1O -> CC1=[N+]([O-])C(N)N1.S | 102
C[C@@]1(S)N[C@H](N)N1O -> C[C@@]1([S-])[NH2+][C@H](N)N1O | 141
C[C@@]1(S)N[C@H](N)N1O -> C/C(S)=N\O.N=CN | 159
C[C@@]1(S)N[C@H](N)N1O -> C/C(S)=N/O.N=CN | 178
C[C@@]1(S)N[C@H](N)N1O -> CC(=N)/[N+]([O-])=C/N.S | 181
C[C@@]1(S)N[C@H](N)N1O -> CC1(S)N=C(N)N1.O | 286